[R]CC[Se](C)=O: calculated barriers for 6 substituents R (electronic energies, gas phase; products apart; closed-shell steps only; lowest routes found; from a machine-learned potential, ±3 kJ/mol)

R = cyclobutyl: C[Se](=O)CCC1CCC1 → C[SeH].O=CCC1CCC1

| R | barrier relative to R = H (kJ/mol) | reaction energy (kJ/mol) |
|---|---|---|
| tert-butyl | -3 | -55 |
| cyclobutyl | 0 | -56 |
| H | 0 | -58 |
| methylthio | 4 | -59 |
| trifluoromethoxy | 18 | -40 |
| fluoro | 26 | -43 |
(R = H: 423 kJ/mol)